Calculated reactions, lowest barriers found (electronic energies, gas phase; products apart; ±0.6 kcal/mol)

C#CC(CCCl)C(C)=N

| product | barrier (kcal/mol) | reaction energy (kcal/mol) | kind |
|---|---|---|---|
| C=C=CCCCl.CC#N | 43.5 | 5.2 |  |
| C=C=CC(C)=N.C=CCl | 60.3 | 22.7 |  |
| C#C/C=C(/C)N.C=CCl | 62.0 | 21.9 |  |
| C#CC(CCCl)C(=C)N | 70.0 | 2.7 | [1,3] hydrogen shift |
| C#CCCCCl.CC#N | 96.3 | 5.0 |  |
| C.C#CC(C#N)CCCl | 102.2 | 9.9 | loss of methane |